Calculated start, saddle point and product (electronic energies, gas phase; from a machine-learned potential, ±0.7 kcal/mol)

C/C=C\[C@@](N)(F)[C@@H]1CO1 → C/C=C\C(=N)C1CO1.F (loss of hydrogen fluoride)

19
reactant, positions in Å
C 1.988 1.403 -0.386
C 0.909 1.655 0.619
C -0.052 0.822 1.026
C -0.299 -0.586 0.556
N 0.866 -1.391 0.545
F -1.260 -1.121 1.446
C -0.908 -0.609 -0.829
C -2.326 -0.860 -1.049
O -1.347 -1.886 -1.279
H 1.887 2.099 -1.222
H 2.966 1.589 0.059
H 1.972 0.385 -0.760
H 0.902 2.645 1.061
H -0.783 1.170 1.744
H 0.628 -2.333 0.261
H 1.305 -1.408 1.455
H -0.346 -0.037 -1.558
H -2.793 -0.477 -1.947
H -2.964 -1.032 -0.195

19
transition state, 39.3 kcal/mol above the reactant
C 1.916 1.654 -0.691
C 1.006 1.761 0.491
C 0.195 0.813 0.969
C 0.019 -0.497 0.335
N 0.269 -1.591 0.965
F -1.768 -0.835 1.986
C -0.565 -0.620 -1.011
C -1.948 -1.134 -0.969
O -0.843 -1.953 -1.406
H 1.675 2.410 -1.438
H 2.945 1.835 -0.379
H 1.884 0.674 -1.162
H 1.047 2.692 1.042
H -0.409 0.919 1.861
H -0.021 -2.445 0.503
H 0.154 -1.540 1.976
H -0.258 0.073 -1.781
H -2.618 -0.839 -1.765
H -2.336 -1.349 0.024

19
product, +1.1 kcal/mol relative to the reactant
C 1.745 1.680 -0.792
C 0.883 1.756 0.429
C 0.078 0.809 0.926
C -0.184 -0.515 0.331
N -0.171 -1.553 1.074
F 0.127 -1.235 3.662
C -0.579 -0.602 -1.109
C -1.916 -1.118 -1.432
O -0.750 -1.922 -1.607
H 1.374 2.338 -1.579
H 2.751 2.019 -0.547
H 1.828 0.672 -1.189
H 0.970 2.669 1.005
H -0.393 0.971 1.886
H -0.379 -2.387 0.525
H 0.047 -1.421 2.732
H -0.127 0.096 -1.799
H -2.399 -0.806 -2.349
H -2.560 -1.423 -0.617

Bond lengths, start to saddle to product (Å; atoms in order): C4-F6 1.41, 2.46, 3.42; N5-H16 1.01, 1.02, 1.68; F6-H16 2.58, 2.05, 0.95